Lowest calculated barriers found (gas phase, no zero-point energy; products apart; machine-learned potential)

reactant: NC(F)N1CC(=S)N1
product: F.N=CN1CC(=S)N1
barrier: 40.8 ± 0.6 kcal/mol
reaction energy: 14.4 ± 0.6 kcal/mol

reactant: NC(F)N1CC(=S)N1
product: NC(F)N1CC(S)=N1
barrier: 51.4 ± 0.6 kcal/mol
reaction energy: 8.2 ± 0.6 kcal/mol

reactant: NC(F)N1CC(=S)N1
product: C=C([S-])/[NH+]=N/C(N)F
barrier: 53.4 ± 2.1 kcal/mol
reaction energy: 27.2 ± 0.6 kcal/mol

reactant: NC(F)N1CC(=S)N1
product: F[C@H]1N[C@@]2(S)CN1N2
barrier: 57.6 ± 0.6 kcal/mol
reaction energy: 19.5 ± 0.6 kcal/mol